Calculated barriers (gas phase, electronic energies; closed-shell steps only)

# O=c1ccn(CF)cc1
  OC1=C=CN(CF)C=C1   Ea = 62.4 ± 0.6 kcal/mol
  C#C.O=C=C/C=N/CF   Ea = 98.6 ± 0.7 kcal/mol
  [O-]C1=C=C[N+](CF)=CC1   Ea = 109.6 ± 0.6 kcal/mol
# O=c1ccn([N+](=O)[O-])cc1
  O=C1/C=C\N=[N+](/[O-])O/C=C\1   Ea = 79.7 ± 0.7 kcal/mol
# Nc1ccc(-n2ccc(=O)cc2)cc1
  C#C.Nc1ccc(/N=C/C=C=O)cc1   Ea = 96.7 ± 1.0 kcal/mol
# C#CCn1ccc(=O)cc1
  C=C=CC1C=NC=CC1=O   Ea = 49.6 ± 0.7 kcal/mol
  C#CCN1C=C=C(O)C=C1   Ea = 61.4 ± 0.7 kcal/mol
  C=C=C.O=C1C=C=NC=C1   Ea = 78.5 ± 0.7 kcal/mol
  O=C1C=CN=CC1C1=CC1   Ea = 85.4 ± 0.7 kcal/mol
  O=C1C=CN2C=C=CC1C2   Ea = 85.8 ± 0.8 kcal/mol
  O=C1C=CN2CC3=C[C@H]1[C@@H]32   Ea = 90.5 ± 0.7 kcal/mol
  O=C1C=CN2C=C=CC2C1   Ea = 96.4 ± 2.1 kcal/mol